Calculated relative energies of isomers, kJ/mol (gas phase, electronic energies; best shapes found; from a machine-learned potential)

| isomer | energy |
|---|---|
| O=PC1CC1 | 0 |
| C1CP2OC12 | 41 ± 1 |
| OC1CC=P1 | 87 ± 2 |
| [CH-]1CCP=[O+]1 | 105 ± 9 |

| isomer | energy |
|---|---|
| S=C1CCC[SiH]1Br | 0 |
| SC1=CCC(Br)[SiH2]1 | 142 ± 2 |
| S=C1CC(Br)C[SiH2]1 | 143 ± 2 |
| S=C1CCC(Br)[SiH2]1 | 151 ± 2 |
| SC1=[SiH]C(Br)CC1 | 237 ± 2 |

| isomer | energy |
|---|---|
| C[C@@]1(N)CCCC[C@@]1(C)P | 0 |
| CCCCC(C)(P)C(C)=N | 52 ± 3 |
| CC(=N)CCCCC(C)P | 54 ± 3 |
| CC(=P)CCCCC(C)N | 76 ± 3 |

| isomer | energy |
|---|---|
| CC/C=C(\[SiH3])C#CC(C)Cl | 0 |
| CCC1=C([SiH3])C/1=C\C(C)Cl | 48 ± 3 |
| CC[C@@H]1C[C@H](Cl)C#C[C@H]1[SiH3] | 101 ± 3 |

| isomer | energy |
|---|---|
| C=C1C(=O)C(N)=C[Si]1(C)N | 0 |
| C=C1C(=O)C(=N)C[Si]1(C)N | 41 ± 3 |
| C=C(N)C(=O)C(=C)[Si](C)=N | 215 ± 3 |
| C[Si]12C=C(N)C([O-])=C1C[NH2+]2 | 219 ± 3 |

| isomer | energy |
|---|---|
| CC1=NC(F)SC1 | 0 |
| C=C1CSC(F)N1 | 32 ± 2 |
| CC1(/N=C/F)CS1 | 70 ± 2 |
| CC(C=S)/N=C\F | 91 ± 2 |
| CC(C=S)/N=C/F | 94 ± 2 |
| C=C(C)/N=C\SF | 144 ± 2 |